Substituent effects on [R]C#C with 2-methoxybutadiene ([4+2] cycloaddition), calculated (gas phase, electronic energies; relative to separate molecules; lowest routes found; from a machine-learned potential)

R = methyl: C#CC.C=CC(=C)OC → COC1=CCC=C(C)C1

| R | barrier (kcal/mol) | reaction energy (kcal/mol) |
|---|---|---|
| methoxycarbonyl | 20.7 ± 0.5 | -67.6 ± 0.5 |
| silyl | 23.9 ± 0.6 | -52.3 ± 0.6 |
| 4-pyridyl | 24.6 ± 1.0 | -60.2 ± 1.0 |
| carboxymethyl | 25.9 ± 0.5 | -61.8 ± 0.5 |
| 4-chlorophenyl | 26.1 ± 1.1 | -59.2 ± 1.1 |
| amino | 26.6 ± 0.6 | -64.7 ± 0.6 |
| methyl | 29.7 ± 0.4 | -58.7 ± 0.4 |